Calculated barriers (gas phase, no zero-point energy)

reactant: CO[C@@H:1]([CH3:2])[O:3]/C([C@@H](C)O)=[CH:4]\F
product: CC(O)C(=[O:3])[CH2:4]F.CO[CH:1]=[CH2:2]
bonds: broken C1-O3, C2-H5; formed C4-H5
barrier: 46 ± 1 kcal/mol

reactant: CO[C@H:1](C)[O:2]/C([C@H](C)O)=[CH:3]\F
product: CO[C@H:1](C)[C@@H:3](F)C([C@H](C)O)=[O:2]
bonds: broken C1-O2; formed C1-C3
barrier: 58 ± 1 kcal/mol

reactant: CO[C@H](C)O/C(=C\F)[C@H:1]([CH3:2])[OH:3]
product: COC(C)O/C(=C\F)[CH:1]=[CH2:2].[OH2:3]
bonds: broken C1-O3, C2-H4; formed O3-H4
barrier: 72 ± 1 kcal/mol

reactant: CO[C@@H](C)O/C(=C\F)[C@@H:1]([CH3:2])[OH:3]
product: COC(C)O/C(=C\F)[CH:1]=[O:3].[CH4:2]
bonds: broken C1-C2, O3-H4; formed C2-H4
barrier: 96 ± 1 kcal/mol

reactant: CO[C@H](C)O/[C:1](=C\F)[C@H:2](C)[OH:3]
product: COC(C)O/[CH:1]=C\F.C[CH:2]=[O:3]
bonds: broken C1-C2, O3-H4; formed C1-H4
barrier: 99 ± 1 kcal/mol

* * *

reactant: NC#CC(=[CH2:1])[CH2:2][O:3][CH3:4]
product: NC#CC([CH3:1])=[CH2:2].[O:3]=[CH2:4]
bonds: broken C2-O3, C4-H5; formed C1-H5
barrier: 49 ± 1 kcal/mol

reactant: C=C(CO[CH3:2])[C:1]#CN
product: C=C1CO[CH2:2][CH:1]1[C]N
bonds: broken C2-H3; formed C1-C2, C1-H3
barrier: 57 ± 2 kcal/mol

reactant: C=C(CO[CH3:3])[C:1]#[C:2]N
product: C=C1CO[CH2:3]/[C:1]1=[CH:2]/N
bonds: broken C3-H4; formed C1-C3, C2-H4
barrier: 63 ± 2 kcal/mol

reactant: COCC(C#C[NH2:2])=[CH2:1]
product: COCC(=C=C=[NH:2])[CH3:1]
bonds: broken N2-H3; formed C1-H3
barrier: 66 ± 1 kcal/mol

reactant: C=C(COC)[C:1]#C[NH2:2]
product: C=C(COC)[CH:1]=C=[NH:2]
bonds: broken N2-H3; formed C1-H3
barrier: 72 ± 1 kcal/mol

reactant: COCC(=[CH2:1])[C:2]#[C:3][NH2:4]
product: COCC1=[C:2]([CH:3]=[NH:4])[CH2:1]1
bonds: broken N4-H5; formed C1-C2, C3-H5
barrier: 74 ± 1 kcal/mol